Calculated relative energies of isomers, kcal/mol (gas phase, electronic energies; best shapes found; from a machine-learned potential, ±0.6 kcal/mol)

OCC1CCOCNC1 < C=C(CO)CCOCN < CC1(CCOCN)CO1
0.0, 10.1, 17.6

---

CC1CC(=O)SC1=O < COC1=CCC(=O)S1 < COc1ccc(O)s1 < COC(=S)/C=C\C=O < COC(=S)CC=C=O
0.0, 27.9, 37.3, 43.9, 44.0

---

CC1=CC(N)=C(C=O)C1 < CC1=CC(C=O)=C(N)C1 < C[C@]12C=C(C=O)[C@@]1(N)C2 < CC1(C=C=CO)CC1=N
0.0, 2.7, 59.5, 75.5

---

S=C=NCCCl < N#CSCCCl < S=C/N=C/CCl < ClCCC1=NS1 < SC1=NC1CCl
0.0, 3.3, 21.9, 34.4, 35.8